Isomers by computed energy, eV (gas phase, electronic energies; best shapes found)

| isomer | energy |
|---|---|
| NC(=O)CC(=O)Cc1ccc(F)cc1 | 0.00 |
| N/C(O)=C\C(=O)Cc1ccc(F)cc1 | 0.39 ± 0.04 |
| N=C(O)/C=C(\O)Cc1ccc(F)cc1 | 0.56 ± 0.04 |
| N/C(O)=C1\C(=O)CC2=CC1C(F)=CC2 | 3.14 ± 0.04 |

| isomer | energy |
|---|---|
| NC1C=CC=C1 | 0.00 |
| N=CC1C=CC1 | 0.93 ± 0.02 |
| N/C=C1\C=CC1 | 0.96 ± 0.02 |
| N[C@@H]1[C@H]2C=C[C@@H]12 | 1.86 ± 0.02 |

| isomer | energy |
|---|---|
| C=C(C)C1=CCC(C)(O)[SiH2]1 | 0.00 |
| C=C(C)/C(=C/C)[SiH2]C(C)=O | 0.40 ± 0.03 |
| CC1=C2[SiH2][C@@](C)(O)C[C@@H]2C1 | 0.67 ± 0.03 |

| isomer | energy |
|---|---|
| C/C=C(/N)C[SiH](O)CC | 0.00 |
| CC[SiH2]O/C=C(/N)CC | 1.08 ± 0.03 |
| CC[SiH2]/C=C(/N)C(C)O | 1.83 ± 0.03 |
| C/C=C(/N)C(O)[SiH2]CC | 2.22 ± 0.03 |
| CC[SiH-]C(O)C(=[NH2+])CC | 3.30 ± 0.03 |

| isomer | energy |
|---|---|
| CC(C)(C#N)C(C)(C)CC=N | 0.00 |
| CC(C)(C#N)C(C)(C)/C=C/N | 0.02 ± 0.03 |
| CC(C)=C=NC(N)C=C(C)C | 1.29 ± 0.03 |
| CC(C)(C#N)C(C)(C)/[C-]=C/[NH3+] | 2.96 ± 0.03 |

| isomer | energy |
|---|---|
| FC(F)(F)C1=CCC=C1 | 0.00 |
| FC(F)(F)C1C=CC=C1 | 0.02 ± 0.03 |
| FC(F)(F)/C=C1\C=CC1 | 1.22 ± 0.03 |
| FC(F)(F)[C@H]1[C@@H]2C=C[C@@H]21 | 2.03 ± 0.03 |

| isomer | energy |
|---|---|
| O/C(=C\c1ccco1)C1CO1 | 0.00 |
| C#CC/C(O)=C/C(=O)C1CO1 | 1.00 ± 0.02 |
| C#CCC(=O)/C=C(\O)C1CO1 | 1.04 ± 0.02 |
| O/C(=C\[C@@H]1C=C=CO1)[C@H]1CO1 | 3.29 ± 0.02 |

| isomer | energy |
|---|---|
| CCC(=O)C(CCl)SC=S | 0.00 |
| CCC1=C(CCl)SC(S)O1 | 0.26 ± 0.03 |
| C/C=C1\O[C@@H](S)S[C@@H]1CCl | 0.36 ± 0.03 |
| C/C=C(/O)C(CCl)SC=S | 0.62 ± 0.03 |
| C/C=C1\OSCSC1CCl | 0.89 ± 0.03 |
| CC/C(=C\CCl)OSC=S | 1.28 ± 0.03 |
| CC/C([O-])=C(CCl)\[S+]=C/S | 1.39 ± 0.03 |

| isomer | energy |
|---|---|
| C=N/N=C\C | 0.00 |
| C=C/N=N/C | 0.24 ± 0.02 |
| C=CNN=C | 0.26 ± 0.02 |
| CN1CC=N1 | 0.73 ± 0.02 |
| C=C=NNC | 0.77 ± 0.02 |
| C=C[N-][NH+]=C | 1.02 ± 0.02 |

| isomer | energy |
|---|---|
| CSC(=O)/C=C(\O)CC(F)(F)F | 0.00 |
| CSC(=O)CC(=O)CC(F)(F)F | 0.14 ± 0.04 |
| CS/C(O)=C/C(=O)CC(F)(F)F | 0.26 ± 0.04 |
| CS/C(O)=C/C(O)=C\C(F)(F)F | 1.14 ± 0.04 |